Calculated reaction energies (gas phase, no zero-point energy; products apart; closed-shell steps only; from a machine-learned potential, ±0.7 kcal/mol)

reactant: O/[C:1](=C/[CH:2]1[CH2:3][O:4]1)Cc1ccc(Cl)cc1
product: O[CH:1](/C=[CH:2]\[CH:3]=[O:4])Cc1ccc(Cl)cc1
bonds: broken C2–O4, C3–H5; formed C1–H5
reaction energy: -20.6 kcal/mol

reactant: C/C(F)=C(\C)[N:3](C=[O:4])[CH2:2][CH3:1]
product: C/C(F)=C(C)/[N:3]=C/[OH:4].[CH2:1]=[CH2:2]
bonds: broken C1–H5, C2–N3; formed O4–H5
reaction energy: 32.3 kcal/mol

reactant: C/C([N:3](C=O)[CH2:2][CH3:1])=[C:4](\C)F
product: C/C(=[N:3]\C=O)[CH:4](C)F.[CH2:1]=[CH2:2]
bonds: broken C1–H5, C2–N3; formed C4–H5
reaction energy: 27.2 kcal/mol

reactant: CC[N:1](C=[O:2])/[C:3](=C(/C)F)[CH3:4]
product: CC(F)=[C:3]=[CH2:4].CC/[N:1]=C/[OH:2]
bonds: broken N1–C3, C4–H5; formed O2–H5
reaction energy: 48.1 kcal/mol

reactant: C/C(F)=C(\C)[N:3](C=[O:4])[CH2:2][CH3:1]
product: C/C(F)=C(C)/[N:3]=C\[OH:4].[CH2:1]=[CH2:2]
bonds: broken C1–H5, C2–N3; formed O4–H5
reaction energy: 33.3 kcal/mol

reactant: CC[N:1](/C(C)=C(/C)F)[CH:2]=O
product: CC[NH:1]/C(C)=C(/C)F.[O+]#[C-:2]
bonds: broken N1–C2, C2–H3; formed N1–H3
reaction energy: 13.0 kcal/mol

reactant: C/C(F)=C(\C)[N:2]([CH2:1]C)[CH:3]=O
product: C/C(F)=C(\C)[N:2]=[C:3]=O.C[CH3:1]
bonds: broken C1–N2, C3–H4; formed C1–H4
reaction energy: 6.5 kcal/mol

reactant: C[N:1](/C(=C\[OH:3])CCl)[NH2:2]
product: C/[N:1]=C(\C=[O:3])CCl.[NH3:2]
bonds: broken N1–N2, O3–H4; formed N2–H4
reaction energy: -10.3 kcal/mol

reactant: CN(N)/C(=[CH:1]\O)[CH2:2][Cl:3]
product: CN(N)C([CH:1](O)[Cl:3])=[CH2:2]
bonds: broken C2–Cl3; formed C1–Cl3
reaction energy: 0.9 kcal/mol

reactant: COC(/C=[C:1](/O)C[CH2:3]c1ccccc1)=[O:2]
product: CO/C(=C/[C@@:1]1(O)C[C@@H:3]1c1ccccc1)[OH:2]
bonds: broken C3–H4; formed C1–C3, O2–H4
reaction energy: 37.9 kcal/mol

reactant: O=[N+:3]([CH2:2]C(O)=[CH2:1])[O-:4]
product: O=[N:3][O:4][CH2:1]C(O)=[CH2:2]
bonds: broken C2–N3; formed C1–O4
reaction energy: 3.0 kcal/mol

reactant: C[Si](C)(C)C/C(=[CH:1]/C[C:3]#[N:4])[OH:2]
product: C[Si](C)(C)CC([CH:1]1C[C:3]1=[NH:4])=[O:2]
bonds: broken O2–H5; formed C1–C3, N4–H5
reaction energy: 24.7 kcal/mol

reactant: C[Si:3](C)(C)[CH2:2]/C(=C/CC#N)[OH:1]
product: C[Si:3](C)(C)[O:1]/C(=C\CC#N)[CH3:2]
bonds: broken O1–H4, C2–Si3; formed O1–Si3, C2–H4
reaction energy: -25.4 kcal/mol